Calculated reactions (gas phase, no zero-point energy; reactants and products apart; from a machine-learned potential)

reactant: CC1/C(=N\[OH:1])CC[N:2]1C
product: CC1/C(=N\[O-:1])CC[NH+:2]1C
bonds: broken O1–H3; formed N2–H3
reaction energy: 46.6 ± 0.6 kcal/mol
barrier: 49.1 ± 0.7 kcal/mol

reactant: CN1CC/C(=N/[OH:3])[CH:2]1[CH3:1]
product: CN1CCC(N=[O:3])=[CH:2]1.[CH4:1]
bonds: broken C1–C2, O3–H4; formed C1–H4
reaction energy: 26.1 ± 0.7 kcal/mol
barrier: 64.8 ± 0.7 kcal/mol

reactant: CC1N(C)CC/[C:1]1=N/[OH:2]
product: C[C@@H]1N(C)CC[C@@H:1]1N=[O:2]
bonds: broken O2–H3; formed C1–H3
reaction energy: 17.8 ± 0.6 kcal/mol
barrier: 81.5 ± 0.6 kcal/mol

reactant: CN1CC/[C:2](=N/[OH:3])[CH:1]1C
product: CN(CC[C:2]#[N+][O-:3])[CH2:1]C
bonds: broken C1–C2, O3–H4; formed C1–H4
reaction energy: 29.6 ± 0.6 kcal/mol
barrier: 82.9 ± 0.6 kcal/mol

reactant: C/[CH:2]=C\[O:3][F:4].OC1N[CH:1]=C1Cl
product: C[C@@H:2](C=[O:3])[C:1]1=C(Cl)[C@@H](O)N1.[FH:4]
bonds: broken C1–H5, O3–F4; formed C1–C2, H5–F4
reaction energy: -100.1 ± 0.8 kcal/mol
barrier: 11.1 ± 2.2 kcal/mol